Calculated barriers for different R in [R]C(C)=NO ([1,2] hydrogen shift) (electronic energies, gas phase; closed-shell steps only; lowest routes found; machine-learned potential)

R = trifluoromethyl: C/C(=N\O)C(F)(F)F → C/C(=[NH+]\[O-])C(F)(F)F

| R | barrier (kJ/mol) | reaction energy (kJ/mol) |
|---|---|---|
| trimethylsilyl | 227 ± 2 | 33 ± 2 |
| 4-methylphenyl | 228 ± 3 | 39 ± 3 |
| tert-butyl | 230 ± 2 | 46 ± 2 |
| isopropyl | 231 ± 2 | 46 ± 2 |
| cyclobutyl | 232 ± 2 | 45 ± 2 |
| ethyl | 232 ± 2 | 45 ± 2 |
| cyclopropyl | 233 ± 2 | 44 ± 2 |
| methyl | 233 ± 1 | 46 ± 1 |
| H | 233 ± 1 | 41 ± 1 |
| 2-oxopropyl | 236 ± 2 | 46 ± 2 |
| formyl | 237 ± 2 | 36 ± 2 |
| chloro | 237 ± 1 | 49 ± 1 |
| chloromethyl | 237 ± 2 | 47 ± 2 |
| cyano | 237 ± 2 | 35 ± 2 |
| trifluoromethyl | 239 ± 2 | 42 ± 2 |
| cyanomethyl | 240 ± 2 | 51 ± 2 |
| dimethylphosphino | 240 ± 2 | 32 ± 2 |
| methoxy | 241 ± 2 | 78 ± 2 |
| acetoxy | 242 ± 2 | 55 ± 2 |
| carbamoyl | 243 ± 2 | 36 ± 2 |
| fluoro | 243 ± 2 | 65 ± 1 |
| trifluoromethoxy | 246 ± 3 | 75 ± 3 |